Easiest reactions found, calculated (gas phase, electronic energies; reactants and products apart; closed-shell steps only; machine-learned potential)

{"reactant": "CONCCC(C)O", "reactions_kcal_mol": [{"product": "C/C=C/CNOC.O", "barrier": 72.3, "reaction_energy": 14.4, "error": 0.6, "type": "loss of water"}, {"product": "COCNCC(C)O", "barrier": 90.2, "reaction_energy": -26.7, "error": 0.6}, {"product": "C.CONCCC=O", "barrier": 90.2, "reaction_energy": 11.6, "error": 0.6, "type": "loss of methane"}, {"product": "CC=O.CCNOC", "barrier": 92.4, "reaction_energy": 14.7, "error": 0.6, "type": "loss of acetaldehyde"}]}

{"reactant": "CC=C=C(CC)/N=C(/F)NS", "reactions_kcal_mol": [{"product": "C\\C=C/C(CC)=N\\C(F)=[NH+]/[S-]", "barrier": 10.8, "reaction_energy": -8.9, "error": 0.8, "type": "[1,6] hydrogen shift"}, {"product": "C\\C=C/C(CC)=N\\C(F)=N\\S", "barrier": 17.7, "reaction_energy": -17.7, "error": 0.8, "type": "[1,5] hydrogen shift"}, {"product": "C/C=C(S)\\C(CC)=N/C(=N)F", "barrier": 28.0, "reaction_energy": -32.4, "error": 0.8, "type": "[1,5] shift of a group"}]}

{"reactant": "CCCC(C)=C=C(C)CO", "reactions_kcal_mol": [{"product": "C=O.CC#CC(C)CCC", "barrier": 44.9, "reaction_energy": 20.6, "error": 0.4, "type": "loss of formaldehyde"}, {"product": "C=CC.CC#CC(C)CO", "barrier": 60.0, "reaction_energy": 24.1, "error": 0.4, "type": "loss of propene"}, {"product": "CCCC(C)C1=C(C)CO1", "barrier": 77.0, "reaction_energy": 0.7, "error": 0.5}]}

{"reactant": "COC(=N)OC.S=C1NC1Br", "reactions_kcal_mol": [{"product": "COC(=NC(=S)NCBr)OC", "barrier": 40.6, "reaction_energy": -51.6, "error": 0.8}]}

{"reactant": "C/N=C(/F)CF", "reactions_kcal_mol": [{"product": "C=N/C(F)=C\\F.[H][H]", "barrier": 72.4, "reaction_energy": 41.4, "error": 0.4, "type": "loss of hydrogen"}, {"product": "C=NC(=C)F.F", "barrier": 77.2, "reaction_energy": 10.6, "error": 0.5, "type": "loss of hydrogen fluoride"}, {"product": "CN1CC1(F)F", "barrier": 79.7, "reaction_energy": 13.0, "error": 2.0}, {"product": "C=NC(F)CF", "barrier": 80.0, "reaction_energy": 0.8, "error": 0.4, "type": "[1,3] hydrogen shift"}]}

{"reactant": "C=CN(C)CC(S)CC(=C)C", "reactions_kcal_mol": [{"product": "C=C(C)C[C@@H]1CN(C)[C@@H](C)S1", "barrier": 30.2, "reaction_energy": -16.5, "error": 0.8}, {"product": "C/C=N/C.C=C(C)CC(=C)S", "barrier": 56.6, "reaction_energy": 11.9, "error": 0.8}]}